Lowest calculated barriers found (gas phase, electronic energies; relative to separate molecules; products apart, ions in contact; closed-shell steps only; from a machine-learned potential)

product, barrier, reaction energy (kcal/mol)

Reactions of C=C(C)C(N)/C=C\[O-]
C=C([CH2-])C(N)/C=C\O	40.6 ± 0.6	28.4 ± 0.6
C=CC.N=C/C=C\[O-]	53.9 ± 0.6	2.8 ± 0.6  (loss of propene)
C=C(C)[C-](N)/C=C\O	78.0 ± 0.6	16.1 ± 0.6
Reactions of CC[C@@](C)(O)[C@@H](N)C=N
C/C=C(\C)O.N/C=C\N	64.0 ± 0.6	24.3 ± 0.6
C=C(CC)C(N)C=N.O	72.7 ± 0.6	18.5 ± 0.6  (loss of water)
C/C=C(\C)C(N)C=N.O	74.4 ± 0.6	17.5 ± 0.6  (loss of water)
CCC(C)=O.N=CCN	89.0 ± 0.6	13.9 ± 0.6
C.CCC(=O)C(N)C=N	90.4 ± 0.6	10.5 ± 0.6  (loss of methane)
Reactions of C[C@@H](N)[C@@H](F)N(N)SN
C[C@@H](N)[C@@H](F)NN.N=S	53.3 ± 0.6	36.2 ± 0.6
CC(N)[C-](F)N([NH3+])SN	72.9 ± 0.6	71.9 ± 0.7  ([1,3] hydrogen shift)
C.N=CC(F)N(N)SN	94.4 ± 2.1	20.8 ± 0.6  (loss of methane)
Reactions of C#CC(N=C)C(C)(C)N=C=C
C#C/C=N\CC(=C)N=C(C)C	29.0 ± 0.8	-12.0 ± 0.8  ([3,3] sigmatropic shift)
C=NC=C=CC(=C)N=C(C)C	30.9 ± 0.8	-16.1 ± 0.8  ([3,3] sigmatropic shift)
C#CC(N=C)C(=C)C.CC#N	37.7 ± 0.8	-4.6 ± 0.8
C#C/C=N/CC(=C)N=C(C)C	40.9 ± 0.8	-11.9 ± 0.8  ([3,3] sigmatropic shift)
C#N.C=C=CC(C)(C)N=C=C	43.0 ± 0.8	0.3 ± 0.8  (loss of hydrogen cyanide)
C#CC1(N=C)N(C=C)C1(C)C	53.5 ± 0.8	7.1 ± 0.8
C#C/C=N\C.C=C=NC(=C)C	57.0 ± 0.8	21.4 ± 0.8
Reactions of C1CCPCC1
C=CCCCP	79.1 ± 2.0	24.6 ± 0.4
C=PCCCC	98.8 ± 0.4	21.2 ± 0.4
CC1CCCP1	112.2 ± 2.0	2.2 ± 0.4
C1=CCPCC1.[H][H]	122.9 ± 0.4	35.5 ± 0.4  (loss of hydrogen)
Reactions of C[C@@H]1OC[C@@H]1N.N=C1CC2CN12
C[C@@H]1OC[C@@H]1N[C@@]1(N)C[C@@H]2CN21	36.3 ± 0.8	-15.9 ± 0.8  (addition)
Reactions of C#CC=C(N)N.CC1=C(CCl)S1
C[C@@]12C=C=CC(N)(N)[C@]1(CCl)S2	13.9 ± 0.8	-34.3 ± 0.8  ([4+2] cycloaddition)
C#CC(C(N)=[NH2+])/C(CCl)=C(\C)[S-]	15.1 ± 0.8	-31.7 ± 0.9
C[C-]1[S+]2C=C(C=C(N)N)C12CCl	17.7 ± 0.8	-8.1 ± 0.9  ([2+2] cycloaddition)
C[C@@]12S[C@]1(CCl)C=C=CC2(N)N	18.0 ± 0.8	-31.9 ± 0.8  ([4+2] cycloaddition)